Calculated start, saddle point and product (electronic energies, gas phase; ±0.09 eV)

NC1=C=NCC1F → N#C[C@@]1(N)C[C@H]1F ([1,3] shift of a group)

12
reactant, positions in Å
N -1.569 0.154 1.211
C -0.556 0.402 0.417
C 0.256 1.585 0.373
N 1.301 1.302 -0.370
C 1.396 -0.150 -0.651
C -0.091 -0.551 -0.638
F -0.375 -1.858 -0.280
H -2.097 -0.698 1.140
H -1.772 0.808 1.951
H 1.892 -0.326 -1.602
H 1.928 -0.682 0.139
H -0.536 -0.371 -1.616

12
transition state, 0.85 eV above the reactant
N -1.825 0.381 0.898
C -0.539 0.407 0.437
C 0.400 1.434 0.533
N 1.508 1.517 0.042
C 1.420 -0.351 -0.784
C -0.016 -0.652 -0.497
F -0.159 -1.895 0.150
H -2.210 -0.539 1.044
H -2.052 1.037 1.626
H 1.711 -0.133 -1.800
H 2.147 -0.856 -0.164
H -0.608 -0.734 -1.409

12
product, -2.11 eV relative to the reactant
N -1.361 0.798 -0.211
C -0.117 0.199 0.168
C 0.568 0.706 1.341
N 1.075 1.158 2.277
C 0.762 -0.313 -0.964
C 0.012 -1.271 -0.120
F 0.726 -2.028 0.750
H -2.030 0.747 0.545
H -1.233 1.771 -0.452
H 0.412 -0.118 -1.964
H 1.828 -0.264 -0.794
H -0.865 -1.771 -0.499

Changing bonds at start, saddle and product (Å; atoms numbered as listed): N4–C5 1.48, 2.04, 3.57; C2–C5 2.29, 2.43, 1.52